Substituent effects on [R]C(O)(CC=O)OC (loss of methanol), computed (gas phase, electronic energies; products apart; lowest routes found; from a machine-learned potential, ±0.6 kcal/mol)

R = chloro: COC(O)(Cl)CC=O → CO.O=CCC(=O)Cl

| R | barrier relative to R = H (kcal/mol) | reaction energy (kcal/mol) |
|---|---|---|
| chloro | -1.7 | +12.8 |
| phenyl | -1.2 | +12.3 |
| 4-aminophenyl | -3.5 | +10.2 |
| dimethylamino | -14.6 | -1.9 |
| trimethylsilyl | -3.8 | +13.1 |
| H | 0.0 | +18.3 |
(R = H: 48.3 kcal/mol)